[4+2] cycloaddition, calculated barrier and reaction energy (gas phase, electronic energies; relative to the pair in contact)

(barrier, reaction energy; kcal/mol)
C=[NH2+].CCc1ccccc1 | CC[C@]12C=C[C@H](C=C1)[NH2+]C2 | 19.8 ± 0.8 | 6.2 ± 0.8
C=[NH2+].CCc1ccccc1 | CC[C@]12C=C[C@H](C=C1)C[NH2+]2 | 15.2 ± 0.8 | 3.6 ± 0.8
C=[NH2+].c1ccc(C2CC2)cc1 | C1=C[C@@H]2C[NH2+][C@H]1C=C2C1CC1 | 16.9 ± 0.8 | 5.8 ± 0.8
C=C(C)c1ccccc1.C=[NH2+] | C=C(C)C1=C[C@@H]2C=C[C@H]1[NH2+]C2 | 23.1 ± 0.9 | 5.8 ± 0.8
O=C(O)Cc1ccccc1.O=[N+]=O | O=C(O)C[C@]12C=C[C@H](C=C1)[N+](=O)O2 | 7.0 ± 0.9 | 1.6 ± 0.9
CC#[O+].C[Si](C)(C)c1ccccc1 | CC1=[O+][C@@H]2C=C[C@H]1C=C2[Si](C)(C)C | 12.1 ± 0.9 | 5.6 ± 0.9
CC#[O+].FC(F)(F)c1ccccc1 | CC1=[O+][C@@H]2C=C[C@H]1C=C2C(F)(F)F | 21.5 ± 0.9 | 15.6 ± 0.9
C=[O+]C.c1ccccc1 | C[O+]1C[C@H]2C=C[C@@H]1C=C2 | 14.1 ± 0.4 | 11.8 ± 0.5